Loss of propene, calculated (gas phase, electronic energies; products apart; closed-shell steps only; machine-learned potential)

(barrier, reaction energy; kcal/mol)
CB(C)CC(C)C → C=CC.CB(C)C: 45.9 ± 0.5, 22.0 ± 0.5
CNC(C)CB(C)N → C=CC.CNB(C)N: 44.2 ± 0.6, -1.3 ± 0.6
C/C=C\CC(C)CC → C=C(C)CC.C=CC: 77.4 ± 0.3, 22.0 ± 0.3
COP(=O)(CC(C)C)OC → C=CC.C=P(O)(OC)OC: 81.2 ± 0.8, 66.0 ± 0.7
C=C(C)C(O)(SN)C(=C)NN → C=C(NN)C(=O)SN.C=CC: 93.3 ± 0.9, 6.4 ± 0.8
CC(Cl)CC(=N)F → C=CC.N=C(F)Cl: 79.9 ± 0.5, 32.1 ± 0.5